Partners for CC(C)[SiH2]Cl: lowest computed barriers found (gas phase, electronic energies; reactants and products apart; closed-shell steps only; from a machine-learned potential, ±2 kJ/mol)

| partner | products | barrier (kJ/mol) | reaction energy (kJ/mol) |
|---|---|---|---|
| ozone | CC(C)[SiH](Cl)OOO | 65 | -334 |
| boron trifluoride | CC(C)[SiH](F)Cl.FBF | 102 | -14 |
| hydrogen chloride | CC(C)[SiH](Cl)Cl.[H][H] | 140 | -89 |
| methanol | CO[SiH](Cl)C(C)C.[H][H] | 119 | -97 |
| hydrazoic acid | CC(C)[SiH](Cl)NN=N | 107 | -142 |
| trimethylphosphine | CP(C)Cl.C[SiH2]C(C)C | 290 | +51 |
| acetic acid | CC(=O)O[SiH2]C(C)C.Cl | 131 | +13 |
| hydrogen cyanide | C=N[SiH](Cl)C(C)C | 177 | -108 |
| N,N-dimethylvinylamine | CN(C)CCC(C)(C)[SiH2]Cl | 377 | -76 |
| water | CC(C)[SiH2]O.Cl | 87 | +13 |
| 1,3-butadiene | C/C=C/C[SiH](Cl)C(C)C | 208 | -138 |
| formonitrile oxide | C=NO[SiH](Cl)C(C)C | 74 | -258 |
| methanethiol | CS[SiH](Cl)C(C)C.[H][H] | 181 | -53 |